Computed reactions, easiest found (gas phase, no zero-point energy; reactants and products apart; closed-shell steps only)

Reactant: COC1(O)N=CCNP1
Product: COC(=O)PNCC=N
Barrier: 37.9 ± 0.6 kcal/mol
Reaction energy: -8.0 ± 0.6 kcal/mol

Reactant: COC1(O)N=CCNP1
Product: CO.O=C1N=CCNP1
Barrier: 44.9 ± 0.6 kcal/mol
Reaction energy: 9.8 ± 0.6 kcal/mol

Reactant: COC1(O)N=CCNP1
Product: COC1=PNCC=N1.O
Barrier: 57.0 ± 0.7 kcal/mol
Reaction energy: 8.5 ± 0.6 kcal/mol

Reactant: COC1(O)N=CCNP1
Product: CO.OC1=NC=CNP1
Barrier: 57.3 ± 0.7 kcal/mol
Reaction energy: 3.5 ± 0.6 kcal/mol

Reactant: COC1(O)N=CCNP1
Product: COC1=NC=CNP1.O
Barrier: 57.6 ± 0.7 kcal/mol
Reaction energy: -0.7 ± 0.7 kcal/mol

Reactant: COC1(O)N=CCNP1
Product: COC(=O)/N=C\CNP
Barrier: 57.8 ± 0.6 kcal/mol
Reaction energy: -5.8 ± 0.6 kcal/mol

Reactant: COC1(O)N=CCNP1
Product: CO/C(O)=N/CCN=P
Barrier: 73.8 ± 0.7 kcal/mol
Reaction energy: 6.6 ± 0.6 kcal/mol

---

Reactant: C=C=C(P)C=C
Product: C=C1CC=C1P
Barrier: 36.4 ± 0.4 kcal/mol
Reaction energy: -3.7 ± 0.4 kcal/mol

Reactant: C=C=C(P)C=C
Product: C=CC(=P)C=C
Barrier: 46.6 ± 0.4 kcal/mol
Reaction energy: -12.2 ± 0.4 kcal/mol

Reactant: C=C=C(P)C=C
Product: C#C/C(P)=C\C
Barrier: 50.0 ± 0.5 kcal/mol
Reaction energy: -0.8 ± 0.4 kcal/mol

Reactant: C=C=C(P)C=C
Product: C=C1P/C1=C\C
Barrier: 53.8 ± 0.5 kcal/mol
Reaction energy: 0.8 ± 0.4 kcal/mol

Reactant: C=C=C(P)C=C
Product: C#C.CC#CP
Barrier: 72.0 ± 0.5 kcal/mol
Reaction energy: 37.1 ± 0.4 kcal/mol

---

Reactant: CC1N=CCS1.NCSC1=CN1
Product: CC1=N[C@H]([C@@H]2N[C@H]2SCN)CS1
Barrier: 15.9 ± 0.9 kcal/mol
Reaction energy: -70.8 ± 0.8 kcal/mol

---

Reactant: CC(S)O[SiH3].CC/C=N\SC
Product: CCCN(SC)SC(C)O[SiH3]
Barrier: 80.6 ± 0.8 kcal/mol
Reaction energy: -5.4 ± 0.8 kcal/mol